Computed reactions, easiest found (gas phase, no zero-point energy; products apart; ±3 kJ/mol)

# CCCCO/C=N/CC=O
  C=CCC.O=CCNC=O   barrier 217 kJ/mol; ΔE = 9 kJ/mol
  CCCCOC1N=CCO1   barrier 222 kJ/mol; ΔE = -2 kJ/mol
  CCCCN(C=O)CC=O   barrier 242 kJ/mol; ΔE = -69 kJ/mol  ([1,3] shift of a group)
  CCCCO/C=N/C=C/O   barrier 284 kJ/mol; ΔE = 21 kJ/mol  ([1,3] hydrogen shift)
  C=CCC.O=CC/N=C/O   barrier 311 kJ/mol; ΔE = 66 kJ/mol
  CCCCOC1NC=CO1   barrier 314 kJ/mol; ΔE = 16 kJ/mol
  CCCCOC1=NCCO1   barrier 360 kJ/mol; ΔE = -48 kJ/mol